Loss of methanol, calculated (electronic energies, gas phase; products apart; closed-shell steps only)

(reaction energy, barrier; kJ/mol)
CO/C(S)=C\C(O)(F)OO → CO.OOC(O)(F)C=C=S: +80 ± 3, 165 ± 3
COC(N)=C=C=O → CO.N=C=C=C=O: +103 ± 2, 237 ± 2
COC(CC=O)C[Si](C)(C)C → CO.C[Si](C)(C)C/C=C\C=O: +56 ± 3, 247 ± 3
CNC(C=O)(OC)[SiH2]C → CN/C(C=O)=[SiH]/C.CO: +91 ± 3, 253 ± 3
CON(C)C(Br)O/C(C)=C/N → C/N=C(/Br)O/C(C)=C/N.CO: -81 ± 3, 264 ± 3
CO[C@H](C)[Si@@H](C)C=O → C=C[SiH](C)C=O.CO: +56 ± 2, 269 ± 2
CON(C)C(=S)CNO → C=NC(=S)CNO.CO: -34 ± 3, 281 ± 3
COC(C)CC=O → C=CCC=O.CO: +83 ± 1, 287 ± 1
CCC(C=N)(OC)OCCF → C/C=C(/C=N)OCCF.CO: +72 ± 3, 314 ± 3
C=C(C[C@H](C)[C@H](C)F)OC → C=C=C[C@H](C)[C@H](C)F.CO: +144 ± 3, 359 ± 3
O=CCC(CCO)COc1ccccc1 → C=C(CC=O)COc1ccccc1.CO: +116 ± 3, 380 ± 3
COC(=O)OC(C)C → CC1CC(=O)O1.CO: +125 ± 1, 395 ± 1